Calculated reactions (gas phase, no zero-point energy; relative to separate molecules; closed-shell steps only; ±2 kJ/mol)

reactant: C=P.ClCCCCl
product: CPC(CCl)CCl
barrier: 297 kJ/mol

reactant: C=P.ClCCCCl
product: CPC(Cl)CCCl
barrier: 298 kJ/mol

reactant: C=P.ClCCCCl
product: C=PC(CCl)CCl.[H][H]
barrier: 370 kJ/mol